Calculated reactions, lowest barriers found (electronic energies, gas phase; machine-learned potential)

C=NCB(C)C1NSN1

| product | barrier (eV) | reaction energy (eV) | kind |
|---|---|---|---|
| C=NCB(C)/[NH+]=C/N[S-] | 1.43 ± 0.09 | -2.76 ± 0.03 |  |
| CCN1CB1C1NSN1 | 1.90 ± 0.03 | 0.01 ± 0.03 |  |